Calculated relative energies of isomers, kcal/mol (electronic energies, gas phase; best shapes found; from a machine-learned potential, ±0.8 kcal/mol)

CC(=O)C(=O)/C(Br)=C\CC=O < C=CO/C=C(/Br)C(=O)C(C)=O < CC(=O)C1=C(Br)[C@H]2O[C@H]2CO1 < C=CO/C=C(/Br)C(=O)C(=C)O
0, 18, 19, 22